Isomers, calculated energies in kJ/mol (electronic energies, gas phase; best shapes found; ±2 kJ/mol)

C=C(C)CC(=O)S < C=C(C)CC(O)=S ≈ C=C1CSC(O)C1 < C=C(C)/C=C(\O)S
0, 10, 10, 61